[4+2] cycloaddition, calculated (gas phase, electronic energies; relative to separate molecules)

reaction energy in kcal/mol
C=CC1=CNO1.CSCCN=S | CSCCN1CC=C2ONC2S1 | -41.9 ± 2.2
C=C(Br)C#CS.O=C1NC2=C1C2 | O=C1N[C@]23C[C@]12CC(Br)=C=C3S | -97.4 ± 0.8
C/C(=C\O)CS.C=C(Cl)C(=O)Cl | C[C@]1(CS)OC(Cl)=C(Cl)C[C@@H]1O | -21.8 ± 0.8
C=CCCON.S=C1SC=C1Cl | NOCC[C@H]1C[C@@H]2SC(=C2Cl)S1 | -1.0 ± 0.8
CC/C=C/C=N.NC1SC=C1Br | CC[C@H]1C=CN[C@]2(Br)[C@@H](N)S[C@H]12 | -41.8 ± 0.8
C/C=C(\Cl)CN.C=C(O)C1=CC1 | C[C@H]1[C@H]2CC2=C(O)C[C@]1(Cl)CN | -45.5 ± 0.8